Ring opening, calculated barrier and reaction energy (gas phase, electronic energies; closed-shell steps only; from a machine-learned potential, ±3 kJ/mol)

(barrier, reaction energy; kJ/mol)
- CC1=C(CN)N=COC1C → C/C=C(C)\C(CN)=N/C=O: 129, 26
- C1=NC(C2=NNO2)CO1 → N=NC(=O)C1COC=N1: 81, -158
- C[C@H]1C(Br)=N[C@@]1(O)CN → C/C=C(Br)/N=C(/O)CN: 115, -29
- CCN1C=CC1(N)O → CC/N=C/C=C(\N)O: 61, -124
- C1=NC(C2=NNO2)CO1 → [O-]N[N+]#CC1COC=N1: 231, 179
- O=C1OC2=C1NCC2=S → O=C=C1NCC(=S)C1=O: 27, -96
- C=C1C2=C(CC=N2)N1Cl → C=C=C1N=CC/C1=N\Cl: 81, -129
- FC(=S)/N=C1/NNO1 → N=[NH+]/C([O-])=N/C(F)=S: 92, -127
- CC1C=C(SCCl)[SiH2]O1 → C/C=C/C([SiH2][O-])=[S+]/CCl: 234, 206
- C=NC(=S)[C@H]1C=C[C@@H]1O → C=NC(=S)/C=C/C=C/O: 84, -82